Partners for NCBr: lowest calculated barriers found (electronic energies, gas phase; relative to separate molecules; products apart, ions in contact; ±0.5 kcal/mol)

| partner | products | barrier (kcal/mol) | reaction energy (kcal/mol) |
|---|---|---|---|
| N,N-dimethylvinylamine | C=C[NH+](C)C.C=N.[Br-] | 13 | 12 |
| formonitrile oxide | C=N.O/N=C\Br | 15 | -4 |
| hydrogen chloride | Br.NCCl | 22 | 2 |
| diazomethane | N#N.[CH2-][NH2+]CBr | 28 | 3 |
| isoprene | C/C(=C\CBr)CCN | 33 | -16 |
| formic acid | Br.C=N.O.[C-]#[O+] | 44 | 32 |